Calculated reactions, lowest barriers found (gas phase, no zero-point energy; reactants and products apart; machine-learned potential)

From O=Cc1ccco1.[SiH4]
- [SiH3]OCc1ccco1: activation energy 37.0 ± 0.6 kcal/mol, energy change -38.6 ± 0.6 kcal/mol  (addition)
- O=CC1([SiH3])C=CCO1: activation energy 39.8 ± 0.6 kcal/mol, energy change -3.6 ± 0.6 kcal/mol  (addition)
- O=C[C@@H]1C=C[C@@H]([SiH3])O1: activation energy 41.0 ± 0.6 kcal/mol, energy change -2.0 ± 0.6 kcal/mol  (addition)
- O/C=C1/OC=CC1[SiH3]: activation energy 43.6 ± 0.6 kcal/mol, energy change -0.2 ± 0.6 kcal/mol  (addition)
- [SiH3]O/C=C1/CC=CO1: activation energy 64.9 ± 0.6 kcal/mol, energy change -22.7 ± 0.6 kcal/mol  (addition)


From C=CO.O=Cc1ccncc1
- O=CCC(O)c1ccncc1: activation energy 13.8 ± 0.8 kcal/mol, energy change -23.7 ± 0.8 kcal/mol  (addition)
- O=CCC1C=C(C=O)C=CN1: activation energy 22.8 ± 0.8 kcal/mol, energy change -5.1 ± 0.8 kcal/mol  (addition)
- O=CCC1CC(C=O)=CC=N1: activation energy 43.5 ± 0.8 kcal/mol, energy change -2.8 ± 0.8 kcal/mol  (addition)
- O/C=C1/C=CN=CC1/C=C/O: activation energy 51.2 ± 0.8 kcal/mol, energy change 11.9 ± 0.8 kcal/mol  (addition)
- C[C@@H](O)[C@H]1C=NC=CC1=C=O: activation energy 54.5 ± 0.8 kcal/mol, energy change 7.5 ± 0.8 kcal/mol  (addition)


From Br.CCC=O
- CCC(O)Br: activation energy 16.6 ± 0.4 kcal/mol, energy change -12.7 ± 0.4 kcal/mol  (addition)
- CC.O=CBr: activation energy 52.0 ± 0.4 kcal/mol, energy change 0.7 ± 0.4 kcal/mol
- C[C@@H]1O[C@@H]1Br.[H][H]: activation energy 83.9 ± 0.5 kcal/mol, energy change 37.6 ± 0.4 kcal/mol


From C#[N+][O-].CP(C)c1ccco1
- CP1(C)(c2ccco2)C=NO1: activation energy 10.7 ± 0.8 kcal/mol, energy change -22.2 ± 0.8 kcal/mol  ([3+1] cycloaddition)
- C#N.CP(C)(=O)c1ccco1: activation energy 39.9 ± 0.8 kcal/mol, energy change -83.2 ± 0.8 kcal/mol  (substitution at oxygen)
- CP(C/C=N\O)c1ccco1: activation energy 46.0 ± 0.8 kcal/mol, energy change -33.4 ± 0.8 kcal/mol  (addition)